Easiest reactions found, calculated (electronic energies, gas phase; products apart; closed-shell steps only; machine-learned potential)

From NOC(Cl)CCCO
- Cl.NO/C=C/CCO: barrier 40.5 ± 0.6 kcal/mol, ΔE +20.7 ± 0.6 kcal/mol
- C=CCC(Cl)ON.O: barrier 70.5 ± 0.6 kcal/mol, ΔE +12.8 ± 0.6 kcal/mol
- C=O.CCC(Cl)ON: barrier 97.9 ± 0.6 kcal/mol, ΔE +18.0 ± 0.6 kcal/mol


From CCCOCC(C)COC#N
- C=C(C)COCCC.N=C=O: barrier 38.0 ± 0.8 kcal/mol, ΔE -7.7 ± 0.8 kcal/mol
- CC(C=O)COC#N.CCC: barrier 93.1 ± 2.1 kcal/mol, ΔE +7.0 ± 0.8 kcal/mol


From C=CC(=C)C(=C)C=O
- C=C(C=O)C1=CCC1: barrier 42.5 ± 0.4 kcal/mol, ΔE +4.6 ± 0.3 kcal/mol
- C=C1C2=CCOC1C2: barrier 73.3 ± 0.3 kcal/mol, ΔE +60.1 ± 0.3 kcal/mol